Computed reactions, easiest found (electronic energies, gas phase; reactants and products apart; from a machine-learned potential, ±0.5 kcal/mol)

C1=CCCC1.NC1=C(F)CN1

| product | barrier (kcal/mol) | reaction energy (kcal/mol) | kind |
|---|---|---|---|
| NC1=NCC1(F)C1CCCC1 | 20 | -45 | addition |
| N=C1NCC1(F)C1CCCC1 | 29 | -45 | addition |
| C1=CCCC1.NC1=NCC1F | 67 | -17 | hydrogen shift, carried by another molecule |

---

CCB(S)CN

| product | barrier (kcal/mol) | reaction energy (kcal/mol) | kind |
|---|---|---|---|
| C=C.NCBS | 41 | 36 | loss of ethylene |
| CC.NCB=S | 56 | 12 | loss of ethane |
| CCB=S.CN | 56 | 10 | loss of methylamine |
| C=[NH+][BH-](S)CC | 57 | 9 |  |